Calculated reactions, lowest barriers found (electronic energies, gas phase; products apart; closed-shell steps only; from a machine-learned potential)

C[C@H]1[C@@H]2CN1[C@@H](Cl)O2

| product | barrier (kcal/mol) | reaction energy (kcal/mol) | kind |
|---|---|---|---|
| C=C[C@@H]1CN[C@@H](Cl)O1 | 70.6 ± 0.6 | -22.0 ± 0.6 |  |

* * *

C=NOC(=O)CO

| product | barrier (kcal/mol) | reaction energy (kcal/mol) | kind |
|---|---|---|---|
| C#N.O=C(O)CO | 35.3 ± 0.5 | -33.0 ± 0.5 | loss of hydrogen cyanide |
| C=NOC1(O)CO1 | 58.8 ± 0.5 | +27.7 ± 0.5 |  |
| O/C=C1\OCNO1 | 65.5 ± 0.5 | +23.5 ± 0.5 |  |
| C=NO/C(O)=C\O | 75.9 ± 0.5 | +23.0 ± 0.5 | [1,3] hydrogen shift |

* * *

COCC(=O)O/N=C/C(C)=O

| product | barrier (kcal/mol) | reaction energy (kcal/mol) | kind |
|---|---|---|---|
| CC(=O)C#N.COCC(=O)O | 37.8 ± 0.8 | -27.8 ± 0.8 |  |
| COCC(=O)ON=C=C(C)O | 67.5 ± 0.8 | +25.3 ± 0.8 | [1,3] hydrogen shift |
| CO/C=C(/O)O/N=C/C(C)=O | 74.4 ± 0.8 | +23.6 ± 0.8 | [1,3] hydrogen shift |
| COCC(=O)O/C(C)=C/N=O | 92.5 ± 0.8 | +21.3 ± 0.8 | [1,5] shift of a group |

* * *

CN/N=C(/C)C#CONC

| product | barrier (kcal/mol) | reaction energy (kcal/mol) | kind |
|---|---|---|---|
| C/N=N/C(C)=C=CONC | 32.3 ± 0.7 | -4.4 ± 0.7 | [1,5] hydrogen shift |
| CNOC(C)=C=C(C)N=N | 71.8 ± 0.7 | -9.9 ± 0.7 | [1,5] shift of a group |

* * *

CC1=C(CN)CNC1

| product | barrier (kcal/mol) | reaction energy (kcal/mol) | kind |
|---|---|---|---|
| C=C1CNCC1=C.N | 56.8 ± 0.6 | +15.6 ± 0.6 | loss of ammonia |
| C=C1CNCC1(C)N | 71.5 ± 0.6 | 0.0 ± 0.6 | [1,3] shift of a group |

* * *

CC1(N)NNC(=C=CF)N1

| product | barrier (kcal/mol) | reaction energy (kcal/mol) | kind |
|---|---|---|---|
| C#CC1=NNC(C)(N)N1.F | 25.9 ± 0.7 | -0.8 ± 0.7 | loss of hydrogen fluoride |
| CC(=N)NNC(=N)/C=C/F | 30.5 ± 0.7 | -21.6 ± 0.7 |  |
| CC1(N)NN=C(/C=C/F)N1 | 42.0 ± 0.7 | -29.4 ± 0.7 | [1,3] hydrogen shift |
| CC1(N)N=C(/C=C/F)NN1 | 45.7 ± 0.7 | -26.2 ± 0.7 | [1,3] hydrogen shift |
| CC(=N)NNC(=N)/C=C\F | 47.8 ± 0.7 | -20.8 ± 0.7 |  |
| CC1=NC(=C=CF)NN1.N | 49.2 ± 0.7 | +7.2 ± 0.7 | loss of ammonia |

* * *

C=C/C=N/OC(=O)CS

| product | barrier (kcal/mol) | reaction energy (kcal/mol) | kind |
|---|---|---|---|
| C=CC#N.O=C(O)CS | 37.5 ± 0.6 | -31.6 ± 0.6 |  |
| O=N/C=C/CC(=O)CS | 99.3 ± 0.7 | +20.9 ± 0.6 | [1,5] shift of a group |

* * *

NC(=C=O)C1=NCC1

| product | barrier (kcal/mol) | reaction energy (kcal/mol) | kind |
|---|---|---|---|
| C=NC(=C)C(N)=C=O | 36.2 ± 0.6 | -0.2 ± 0.6 | ring opening |
| [NH-]C(=C=O)C1=[NH+]CC1 | 42.8 ± 0.6 | +33.9 ± 2.1 | [1,4] hydrogen shift |
| NC1=C=NCCC1=O | 53.4 ± 0.6 | +4.7 ± 0.6 | [1,3] shift of a group |

* * *

CCCC/N=C(\C)NC

| product | barrier (kcal/mol) | reaction energy (kcal/mol) | kind |
|---|---|---|---|
| C=CC.C=NC(C)NC | 68.3 ± 0.6 | +39.0 ± 0.6 | loss of propene |
| C=NC(=C)NC.CCC | 80.5 ± 0.6 | +30.7 ± 0.6 |  |
| C.CCCCN=C=NC | 94.4 ± 0.7 | +20.8 ± 0.6 | loss of methane |

* * *

CCON(C)C(OC=O)SC

| product | barrier (kcal/mol) | reaction energy (kcal/mol) | kind |
|---|---|---|---|
| CC=O.CNC(OC=O)SC | 62.8 ± 2.1 | -25.3 ± 0.8 | loss of acetaldehyde |
| C=NC(OC=O)SC.CCO | 65.0 ± 0.8 | -13.3 ± 0.8 | loss of ethanol |
| C/N=C(\OC=O)SC.CCO | 74.3 ± 0.8 | -22.3 ± 0.8 | loss of ethanol |

* * *

C=C(C(C)C)N(C)/C(S)=N/O

| product | barrier (kcal/mol) | reaction energy (kcal/mol) | kind |
|---|---|---|---|
| C=C(C(C)C)[NH+](C)/C([S-])=N/O | 29.9 ± 0.8 | +10.6 ± 0.8 | [1,3] hydrogen shift |
| C=C(C(C)C)N(C)C(=S)NO | 56.5 ± 0.8 | -7.0 ± 0.8 |  |

* * *

CC1=C(C(N)=O)CCC1

| product | barrier (kcal/mol) | reaction energy (kcal/mol) | kind |
|---|---|---|---|
| C=C1CCC/C1=C(\N)O | 38.4 ± 0.7 | +23.1 ± 0.6 | [1,5] hydrogen shift |
| CC1=C(C(=N)O)CCC1 | 43.7 ± 0.6 | +11.0 ± 0.6 | [1,3] hydrogen shift |
| C=C1CCC/C1=C(/[NH3+])[O-] | 53.5 ± 0.7 | +44.3 ± 0.6 | [1,5] hydrogen shift |
| CC1=CCCC1.N=C=O | 72.2 ± 0.6 | +19.2 ± 0.6 | loss of isocyanic acid |
| CC1=CCC/C1=C(\N)O | 77.2 ± 0.6 | +22.1 ± 0.6 | [1,5] hydrogen shift |